Computed reactions, easiest found (gas phase, electronic energies; products apart; ±2 kJ/mol)

reaction, reaction energy, barrier (kJ/mol)
CS[C@]12C[C@H]1CO2>>C=CCC(=O)SC,-180,122
CS[C@]12C[C@H]1CO2>>CSC1C=CCO1,-128,195
CS[C@]12C[C@H]1CO2>>C=O.CSC1=CC1,118,232
CS[C@]12C[C@H]1CO2>>CSC(=O)C1CC1,-171,250